Calculated relative energies of isomers, kcal/mol (gas phase, electronic energies; best shapes found; machine-learned potential, ±0.6 kcal/mol)

[S-]C1=C=[NH+]N1CBr  0
[S-]C1=C=[N+](CBr)N1  5
BrCN1NC2=C1S2  40

C#Cc1cc[nH]c1C  0
C#CC1=CCN=C1C  12
C#CC1=C(C)N=CC1  14
C=C=C=CCN=C=C  58